Computed reactant, transition state and product (gas phase, electronic energies; ±0.9 kcal/mol)

C=C(Cl)CC(=S)C(=C)C → C[C@]12C[C@](Cl)(CC1=S)C2

18
reactant, positions in Å
C 0.95 -0.77 2.00
C -0.02 -1.50 1.45
Cl -0.97 -2.57 2.45
C -0.42 -1.54 0.01
C 0.28 -0.52 -0.86
S 1.56 -0.98 -1.75
C -0.22 0.87 -0.86
C -1.22 1.24 -0.05
C 0.44 1.85 -1.78
H 1.16 -0.83 3.06
H 1.54 -0.11 1.38
H -0.19 -2.54 -0.37
H -1.51 -1.42 -0.05
H -1.58 2.26 -0.06
H -1.70 0.56 0.63
H -0.05 2.82 -1.70
H 0.39 1.51 -2.82
H 1.50 1.96 -1.54

18
transition state, 44.2 kcal/mol above the reactant
C 0.93 -0.47 1.81
C -0.24 -0.88 1.16
Cl -1.47 -1.49 2.27
C -0.23 -1.64 -0.17
C 0.12 -0.66 -1.28
S 0.91 -1.10 -2.66
C -0.24 0.65 -0.89
C -0.95 0.67 0.34
C 0.37 1.88 -1.48
H 0.96 -0.36 2.88
H 1.76 -0.11 1.21
H 0.48 -2.47 -0.15
H -1.22 -2.06 -0.36
H -0.92 1.57 0.94
H -1.92 0.18 0.38
H -0.37 2.68 -1.60
H 0.81 1.65 -2.45
H 1.16 2.26 -0.83

18
product, -10.9 kcal/mol relative to the reactant
C 0.82 -0.12 0.97
C -0.54 -0.83 0.99
Cl -1.16 -1.58 2.45
C -0.45 -1.72 -0.25
C 0.11 -0.68 -1.20
S 0.51 -0.85 -2.76
C 0.22 0.54 -0.33
C -1.15 0.46 0.42
C 0.76 1.81 -0.91
H 0.91 0.62 1.77
H 1.72 -0.72 0.87
H 0.22 -2.57 -0.12
H -1.42 -2.09 -0.58
H -1.23 1.24 1.18
H -2.06 0.38 -0.17
H 0.12 2.16 -1.72
H 1.75 1.65 -1.32
H 0.81 2.59 -0.15

Changing bonds at start, saddle and product (Å; atoms numbered as listed): C1–C7 3.50, 3.15, 1.57; C2–C8 3.35, 1.89, 1.53


[OH+]=C(COC(F)(F)F)O[B-](F)(F)F → OC(F)(COC(F)(F)F)OB(F)F ([1,3] shift of a group)

16
reactant, positions in Å
C 0.07 0.33 -0.15
C 0.70 -0.96 0.26
O 0.07 -1.87 0.79
O 1.98 -1.08 0.04
O 1.06 1.12 -0.80
C 0.63 2.36 -1.13
F 0.26 3.06 -0.05
F 1.63 2.99 -1.71
F -0.41 2.33 -1.96
H -0.76 0.11 -0.81
H -0.31 0.81 0.74
H 2.26 -1.95 0.36
B -1.64 -1.80 1.13
F -1.83 -2.98 1.73
F -1.72 -0.71 1.92
F -2.17 -1.66 -0.10

16
transition state, 28.2 kcal/mol above the reactant
C -0.02 0.68 0.21
C 0.28 -0.72 0.70
O -0.05 -1.76 -0.05
O 1.39 -0.81 1.38
O 0.98 0.94 -0.77
C 0.75 2.05 -1.50
F 0.64 3.14 -0.74
F 1.77 2.21 -2.32
F -0.37 1.96 -2.21
H -1.01 0.69 -0.22
H 0.06 1.37 1.05
H 1.63 -1.74 1.46
B -1.36 -2.09 0.53
F -1.45 -3.26 1.14
F -0.99 -0.93 1.71
F -2.43 -1.62 -0.10

16
product, 13.8 kcal/mol relative to the reactant
C -0.11 0.76 0.44
C 0.19 -0.46 1.30
O 0.11 -1.68 0.65
O 1.44 -0.34 1.82
O 0.64 0.61 -0.76
C 0.40 1.55 -1.69
F 0.64 2.78 -1.23
F 1.18 1.32 -2.72
F -0.87 1.54 -2.10
H -1.17 0.80 0.23
H 0.21 1.64 0.99
H 1.73 -1.21 2.12
B -0.94 -2.09 -0.11
F -0.89 -3.30 -0.61
F -0.75 -0.46 2.30
F -1.98 -1.34 -0.35

Changing bonds at start, saddle and product (Å; atoms numbered as listed): B13–F15 1.35, 1.69, 2.91; C2–F15 2.94, 1.64, 1.37